[1,4] hydrogen shift, calculated reaction energy and barrier (gas phase, no zero-point energy; closed-shell steps only; from a machine-learned potential, ±0.6 kcal/mol)

(reaction energy, barrier; kcal/mol)
CC(C=[NH2+])[SiH-]F | CC(C=N)[SiH2]F | -27.4 | 17.1
C=CNOC(=N)NC | C=C[N-]O/C(N)=[NH+]/C | 18.2 | 20.8
CO/C=N/CC(=O)[SiH3] | CO/C=[NH+]/CC([O-])=[SiH2] | 47.4 | 49.0
C=C(C)/C(=C/S)NC | C=C(C)/C(=C/[SH2+])[N-]C | 48.7 | 49.6
C=CN(N)C#C/N=C\C | C=C[N+](=N)/[C-]=C/N=C\C | 18.2 | 53.6
NCC1CO/C1=C(/F)Cl | NC[C@@H]1C=[O+][C-]1[C@@H](F)Cl | 44.6 | 82.7